[R]c1ccccc1 with hydrogen cyanide ([4+2] cycloaddition): computed barriers for 5 substituents R (gas phase, no zero-point energy; relative to separate molecules; lowest routes found; ±0.03 eV)

R = ethyl: C#N.CCc1ccccc1 → CCC1=C[C@@H]2C=C[C@H]1C=N2

R,barrier / eV,reaction energy / eV
trifluoromethyl,1.94,0.98
ethyl,1.94,0.97
acetoxy,1.94,1.03
silyl,1.90,0.89
methylthio,1.92,0.90